Isomers, calculated energies in kcal/mol (gas phase, no zero-point energy; best shapes found; ±0.7 kcal/mol)

CSC(=O)C(C)(F)/C=N/O  0.0
CS[C@@]1(O)ON=C[C@@]1(C)F  4.8
CSC(=O)C(C)(F)CN=O  13.7
CSC(=O)C(C)(CF)N=O  17.3

---

CC(=O)N1CSCN1  0.0
C=NN(CS)C(C)=O  7.7
C=C(O)N1CSCN1  22.4